Isomers, calculated energies in kcal/mol (electronic energies, gas phase; best shapes found; ±0.6 kcal/mol)

C=C1C(=O)CC/C1=C\F < O=C1CCC2=C1CC2F < OC1=CCC2=C1CC2F < O=C=CCC1=CCC1F < OC1=C2CC(F)C2=CC1 < OC1=C2CC(F)=C2CC1
0.0, 15.5, 29.9, 30.5, 32.3, 34.8